Reactions found by calculation (electronic energies, gas phase; relative to separate molecules; products apart, ions in contact; closed-shell steps only)

CC(=[O:1])[CH2:2][SiH2:3]CO → CC([O:1][SiH2:3]CO)=[CH2:2] ([1,3] shift of a group): broken C2-Si3; formed O1-Si3; Ea = 134 ± 2 kJ/mol; reaction energy -25 ± 2 kJ/mol

C[C:1](C[SiH2]C[OH:3])=[O:2] → C[C:1]1([OH:2])C[SiH2]C[O:3]1 (rearrangement): broken O3-H4; formed C1-O3, O2-H4; Ea = 172 ± 2 kJ/mol; reaction energy -7 ± 2 kJ/mol

CC(=[O:1])[CH2:2][SiH2]CO → C/C([OH:1])=[CH:2]/[SiH2]CO ([1,3] hydrogen shift): broken C2-H3; formed O1-H3; Ea = 266 ± 2 kJ/mol; reaction energy 30 ± 2 kJ/mol

CC(=O)C[SiH2:1]C[OH:2] → CC(=O)C[SiH:1]1C[O:2]1.[H:3][H:4] (loss of hydrogen): broken Si1-H3, O2-H4; formed Si1-O2, H3-H4; Ea = 277 ± 2 kJ/mol; reaction energy 99 ± 2 kJ/mol

OC[SiH2]CC([CH3:1])=[O:2] → OC[SiH2]CC(=[CH2:1])[OH:2] ([1,3] hydrogen shift): broken C1-H3; formed O2-H3; Ea = 295 ± 2 kJ/mol; reaction energy 55 ± 2 kJ/mol

C[C:1](=O)[CH2:2][SiH2]C[OH:3] → C[C:1](=O)[O:3]C[SiH2][CH3:2] (rearrangement): broken C1-C2, O3-H4; formed C1-O3, C2-H4; Ea = 315 ± 2 kJ/mol; reaction energy -48 ± 2 kJ/mol

CP[CH:1]([OH:2])[O:3]/C(O)=[C:4](/C)O → CP[CH:1]=[O:2].C[CH:4](O)C(O)=[O:3] (fragmentation): broken C1-O3, O2-H5; formed C4-H5; Ea = 112 ± 3 kJ/mol; reaction energy -69 ± 3 kJ/mol

CP[CH:1]([OH:2])[O:3]/C(O)=C(/C)O → CC(O)=C(O)[OH:3].CP[CH:1]=[O:2] (fragmentation): broken C1-O3, O2-H4; formed O3-H4; Ea = 198 ± 3 kJ/mol; reaction energy 40 ± 3 kJ/mol

C/C(O)=C(\O)O[CH:2]([PH:1]C)[OH:3] → C/C(O)=C(\O)O/[CH:2]=[P:1]/C.[OH2:3] (loss of water): broken P1-H4, C2-O3; formed O3-H4; Ea = 245 ± 3 kJ/mol; reaction energy 60 ± 3 kJ/mol

C/C(O)=C(\O)[O:4][CH:3](O)[PH:2][CH3:1] → C/C(O)=C(\O)[O:4][PH:2][CH:3](O)[CH3:1] (rearrangement): broken C1-P2, C3-O4; formed C1-C3, P2-O4; Ea = 269 ± 3 kJ/mol; reaction energy -50 ± 3 kJ/mol

C[N:1]1C=[CH:2][C:3](CN)([Br:4])[O:5]1 → C/[N:1]=C/[CH:2]([C:3](CN)=[O:5])[Br:4] (rearrangement): broken N1-O5, C3-Br4; formed C2-Br4; Ea = 130 ± 9 kJ/mol; reaction energy -122 ± 3 kJ/mol

C[N:1]1C=[CH:2][C:3](CN)([Br:4])[O:5]1 → C/[N:1]=C\[CH:2]([C:3](CN)=[O:5])[Br:4] (rearrangement): broken N1-O5, C3-Br4; formed C2-Br4; Ea = 145 ± 9 kJ/mol; reaction energy -101 ± 3 kJ/mol

NCC1(Br)C=C[N:2]([CH3:1])[O:3]1 → NCC(Br)(/C=C\[N:2]=[CH2:1])[OH:3] (rearrangement): broken C1-H4, N2-O3; formed O3-H4; Ea = 251 ± 3 kJ/mol; reaction energy -109 ± 3 kJ/mol

CN1O[C:2](Br)([CH2:3][NH2:4])C=[CH:1]1 → CN1O[C:2](Br)=C[CH2:1]1.[CH2:3]=[NH:4] (fragmentation): broken C2-C3, N4-H5; formed C1-H5; Ea = 283 ± 3 kJ/mol; reaction energy 150 ± 3 kJ/mol

CC(Cl)[CH2:2]N.CC1(N=[O:1])C=C1 → CC(Cl)[CH:2]=[NH2+].CC1([N-][OH:1])C=C1 (hydrogen transfer between molecules): broken C2-H3; formed O1-H3; Ea = 187 ± 9 kJ/mol; reaction energy 158 ± 9 kJ/mol

N#CC1CC2=C(C1)[CH2:2][O:1]2 → N#CC1CC(=[O:1])C(=[CH2:2])C1 (ring opening): broken O1-C2; Ea = 96 ± 3 kJ/mol; reaction energy -195 ± 3 kJ/mol

C1C2=[C:3](CC1[C:2]#[N:1])O[CH2:4]2 → C1C2=[CH:4]O[C@:3]23C[C@H]1[C:2]3=[NH:1] (rearrangement): broken C4-H5; formed N1-H5, C2-C3; Ea = 370 ± 3 kJ/mol; reaction energy 152 ± 3 kJ/mol

N#CC1CC2=[C:1]([CH2:2]1)[O:3]C2 → N#CC1CC(C[OH:3])=[C:1]=[CH:2]1 (rearrangement): broken C1-O3, C2-H4; formed O3-H4; Ea = 381 ± 3 kJ/mol; reaction energy 131 ± 9 kJ/mol

CNC[NH:1]C=[S:2].C[C:3]12N=[C:4]1N2 → CNC/[N:1]=C/[S:2][CH:4]1N=[C:3](C)N1 (two become one): broken N1-H5, C3-C4; formed S2-C4, H5-C4; Ea = 16 ± 3 kJ/mol; reaction energy -224 ± 3 kJ/mol

CNC[NH:1]C=S.C[C:2]12N[C:4]1=[N:3]2 → CNC[N:1](C=S)[C-:4]1[NH+]=[C:2](C)[NH:3]1 (two become one): broken N1-H5, C2-C4; formed N1-C4, H5-N3; Ea = 108 ± 3 kJ/mol; reaction energy -120 ± 3 kJ/mol

CC/C(C)=C(/CC)[NH:2]C=[CH2:1] → CC/C(C)=C(CC)\[N:2]=C\[CH3:1] ([1,3] hydrogen shift): broken N2-H3; formed C1-H3; Ea = 266 ± 3 kJ/mol; reaction energy -18 ± 3 kJ/mol

C=C[NH:1]/C(CC)=C(/C)[CH2:2][CH3:3] → C=C/[N:1]=C(\CC)C(C)=[CH2:2].[CH4:3] (loss of methane): broken N1-H4, C2-C3; formed C3-H4; Ea = 286 ± 3 kJ/mol; reaction energy 55 ± 3 kJ/mol

CC/C([NH:3][CH:2]=[CH2:1])=[C:4](\C)CC → CCC(=[NH:3])[CH:4](C)CC.[CH:1]#[CH:2] (loss of acetylene): broken C1-H5, C2-N3; formed C4-H5; Ea = 302 ± 3 kJ/mol; reaction energy 135 ± 3 kJ/mol

CC/C(C)=C(\N[CH:2]=[CH2:1])[CH2:3]C → CC/C(C)=C1\N[CH2:2][CH2:1][CH:3]1C (rearrangement): broken C3-H4; formed C1-C3, C2-H4; Ea = 453 ± 3 kJ/mol; reaction energy -68 ± 3 kJ/mol

CC(=[O:1])[C:2]1(C)C[N:3]1[CH3:4] → C/C([OH:1])=[C:2](\C)C[N:3]=[CH2:4] (rearrangement): broken C2-N3, C4-H5; formed O1-H5; Ea = 154 ± 2 kJ/mol; reaction energy -18 ± 2 kJ/mol

CC(=O)[C:1]1(C)N(C)[CH2:2]1 → C/C([O-])=[C:1](/C)[N+](C)=[CH2:2] (ring opening): broken C1-C2; Ea = 169 ± 3 kJ/mol; reaction energy 62 ± 2 kJ/mol

CC(=O)[C:1]1(C)C[N:2]1[CH3:3] → CC(=O)[CH:1](C)C[N:2]=[CH2:3] (rearrangement): broken C1-N2, C3-H4; formed C1-H4; Ea = 260 ± 9 kJ/mol; reaction energy -55 ± 2 kJ/mol

CC(=[O:1])[C:2]1(C)C[N:3]1[CH3:4] → C/C([OH:1])=[C:2](/C)C[N:3]=[CH2:4] (rearrangement): broken C2-N3, C4-H5; formed O1-H5; Ea = 268 ± 2 kJ/mol; reaction energy -5 ± 2 kJ/mol

CN1CC1(C)C([CH3:1])=[O:2] → CN1CC1(C)C(=[CH2:1])[OH:2] ([1,3] hydrogen shift): broken C1-H3; formed O2-H3; Ea = 289 ± 2 kJ/mol; reaction energy 36 ± 2 kJ/mol